Computed reactions, easiest found (gas phase, no zero-point energy; reactants and products apart; closed-shell steps only; ±0.03 eV)

Reactant: CO[C@@]1(C)[C@H]2C[C@]21N
Product: CO/C(C)=C\C[C]N
Barrier: 1.24 eV
Reaction energy: 0.28 eV

Reactant: CO[C@@]1(C)[C@H]2C[C@]21N
Product: COC1(C)CCC1=N
Barrier: 3.48 eV
Reaction energy: -1.15 eV

Reactant: CO[C@@]1(C)[C@H]2C[C@]21N
Product: CO[C@]1(C)C(=N)[C@@H]1C
Barrier: 3.85 eV
Reaction energy: -0.31 eV


Reactant: N=C1CC(Cl)C1
Product: Cl.N=C1C=CC1
Barrier: 2.65 eV
Reaction energy: 0.91 eV

Reactant: N=C1CC(Cl)C1
Product: C=C=N.C=CCl
Barrier: 2.76 eV
Reaction energy: 1.31 eV

Reactant: N=C1CC(Cl)C1
Product: NC1=CC(Cl)C1
Barrier: 3.52 eV
Reaction energy: 0.08 eV

Reactant: N=C1CC(Cl)C1
Product: CC(Cl)CC#N
Barrier: 3.58 eV
Reaction energy: -1.02 eV


Reactant: N=C(CS)CCl.SC1C=NO1
Product: SC/C(=C/Cl)N[C@@H]1NO[C@H]1S
Barrier: 1.53 eV
Reaction energy: -0.46 eV


Reactant: CO[C@@](N)(OP)[C@@H]1CN1
Product: COC(=N)C1CN1.OP
Barrier: 1.66 eV
Reaction energy: 0.29 eV

Reactant: CO[C@@](N)(OP)[C@@H]1CN1
Product: CO.N=C(OP)C1CN1
Barrier: 2.32 eV
Reaction energy: 0.46 eV

Reactant: CO[C@@](N)(OP)[C@@H]1CN1
Product: C/N=C/C(N)(OC)OP
Barrier: 3.08 eV
Reaction energy: -0.42 eV

Reactant: CO[C@@](N)(OP)[C@@H]1CN1
Product: C=NCC(N)(OC)OP
Barrier: 3.14 eV
Reaction energy: -0.39 eV

Reactant: CO[C@@](N)(OP)[C@@H]1CN1
Product: COC([NH3+])(OP)[C-]1CN1
Barrier: 3.38 eV
Reaction energy: 2.57 eV